Calculated reactions, lowest barriers found (gas phase, no zero-point energy; products apart; machine-learned potential)

Start: CCCOC(C)C(S)S

| product | barrier (kJ/mol) | reaction energy (kJ/mol) | kind |
|---|---|---|---|
| CCCOC(C)C=S.S | 202 ± 3 | 78 ± 3 | loss of hydrogen sulfide |
| CCCO/C(C)=C/S.S | 286 ± 9 | 59 ± 3 | loss of hydrogen sulfide |
| C=CC(S)S.CCCO | 293 ± 3 | 82 ± 3 |  |
| C[CH-][OH+]CCC.S=CS | 394 ± 3 | 433 ± 3 |  |
| CC(C)OC(C)C(S)S | 403 ± 3 | -14 ± 3 |  |


Start: C/C([SiH3])=N\CC=O

| product | barrier (kJ/mol) | reaction energy (kJ/mol) | kind |
|---|---|---|---|
| C=C([SiH3])N1CC1O | 182 ± 2 | 76 ± 2 |  |
| CC12OCCN1[SiH2]2 | 237 ± 2 | 8 ± 2 |  |
| CC1([SiH3])N=CCO1 | 249 ± 2 | -31 ± 2 |  |
| C/C([SiH3])=[NH+]\C=C/[O-] | 255 ± 2 | 13 ± 2 | [1,2] hydrogen shift |
| C/C([SiH3])=N\C=C\O | 265 ± 2 | 13 ± 2 | [1,3] hydrogen shift |
| C=NC(=C)[SiH3].C=O | 287 ± 2 | 119 ± 2 | loss of formaldehyde |


Start: CC1=C[C@@H](C)N[C@@H]1O

| product | barrier (kJ/mol) | reaction energy (kJ/mol) | kind |
|---|---|---|---|
| C/C(C=O)=C/C(C)N | 162 ± 2 | 31 ± 2 |  |
| CC1=CC(C)N=C1.O | 195 ± 2 | 24 ± 2 | loss of water |
| Cc1c[nH]c(C)c1.O | 228 ± 2 | -34 ± 2 | loss of water |
| CC1=CN[C@H](C)[C@H]1O | 244 ± 2 | 9 ± 2 | [1,3] shift of a group |
| C[C@@H]1C[C@@]2(C)O[C@H]2N1 | 306 ± 2 | 38 ± 2 |  |
| C.Cc1cc[nH]c1O | 344 ± 2 | 8 ± 2 | loss of methane |